Calculated reaction energies (gas phase, electronic energies; from a machine-learned potential, ±9 kJ/mol)

**BrC#C/N=N\C1=NOC1**
  [O-]CC1=NC(Br)=C=[N+]=N1   reaction energy -108 kJ/mol  ([1,7] shift of a group)